Loss of hydrogen cyanide, calculated (gas phase, electronic energies; products apart; closed-shell steps only; from a machine-learned potential, ±0.6 kcal/mol)

barrier, reaction energy in kcal/mol
- CCCCC(=O)NC=N → C#N.CCCCC(=N)O: 38.1, +21.0
- C=NOC1CC(Br)=CO1 → C#N.OC1CC(Br)=CO1: 56.5, -26.1
- C=N[C@H]1C=C[C@](O)(Cl)O1 → C#N.OC1(Cl)CC=CO1: 50.1, +4.7
- C=C=NC(C)(CBr)N=C → C#N.C=C/N=C(/C)CBr: 44.5, -2.1
- C=NC1CC=N1 → C#N.C1=NCC1: 49.9, +5.8